Calculated reactions (electronic energies, gas phase; products apart; closed-shell steps only; machine-learned potential)

reactant: FC[C@H]([C@@H]1CO1)[C@H:2]([CH3:1])[Cl:3]
product: FC[C@H]([C@@H]1CO1)[CH:2]=[CH2:1].[ClH:3]
bonds: broken C1–H4, C2–Cl3; formed Cl3–H4
reaction energy: 21.4 ± 0.6 kcal/mol
barrier: 58.4 ± 0.6 kcal/mol

reactant: C[C@H](Cl)[C@H](CF)[C@@H:1]1[CH2:2][O:3]1
product: C[C@H](Cl)[C@H](CF)[C:1]([CH3:2])=[O:3]
bonds: broken C1–H4, C2–O3; formed C2–H4
reaction energy: -27.6 ± 0.6 kcal/mol
barrier: 61.3 ± 2.1 kcal/mol

reactant: C[C@H](Cl)[C@H](CF)[C@@H:1]1[CH2:2][O:3]1
product: C[C@H](Cl)[C@H](CF)[CH2:1][CH:2]=[O:3]
bonds: broken C1–O3, C2–H4; formed C1–H4
reaction energy: -21.1 ± 0.6 kcal/mol
barrier: 63.9 ± 2.1 kcal/mol

reactant: C[C@H](Cl)[C@H:1](CF)[C@@H:2]1C[O:3]1
product: CC(Cl)/[C:1](CF)=[CH:2]\C[OH:3]
bonds: broken C1–H4, C2–O3; formed O3–H4
reaction energy: -7.8 ± 0.6 kcal/mol
barrier: 66.3 ± 0.6 kcal/mol

reactant: N[CH:1]1[CH2:2][O:3]/[C:4]1=N/CF
product: FCN=[C:4]=[O:3].N[CH:1]=[CH2:2]
bonds: broken C1–C4, C2–O3
reaction energy: -5.5 ± 0.6 kcal/mol
barrier: 51.8 ± 0.6 kcal/mol

reactant: N[CH:1]1CO/C1=N/[CH2:2][F:3]
product: N[C:1]1=C(N=[CH2:2])OC1.[FH:3]
bonds: broken C1–H4, C2–F3; formed F3–H4
reaction energy: 28.3 ± 0.6 kcal/mol
barrier: 60.8 ± 0.6 kcal/mol

reactant: FC/N=C1/O[CH2:2]C1[NH2:1]
product: FC/N=C1/O[CH-:2]C1[NH3+:1]
bonds: broken C2–H3; formed N1–H3
reaction energy: 70.0 ± 0.6 kcal/mol
barrier: 73.7 ± 0.6 kcal/mol

reactant: N[CH:1]1CO/C1=[N:2]/CF
product: N[C:1]1=C([NH:2]CF)OC1
bonds: broken C1–H3; formed N2–H3
reaction energy: 15.4 ± 0.6 kcal/mol
barrier: 85.8 ± 0.6 kcal/mol

reactant: CN1C(=[C:2]=O)CCS[CH2:1]1
product: C[N+]1=[CH:1]SCC/C1=[CH:2]\[O-]
bonds: broken C1–H3; formed C2–H3
reaction energy: 1.6 ± 0.6 kcal/mol
barrier: 53.6 ± 0.6 kcal/mol

reactant: CN1C(=C=O)C[CH2:3][S:2][CH2:1]1
product: CN(C(=C=O)C[CH:3]=[S:2])[CH3:1]
bonds: broken C1–S2, C3–H4; formed C1–H4
reaction energy: 18.8 ± 0.6 kcal/mol
barrier: 65.2 ± 2.1 kcal/mol

reactant: C(=[C:3]1CCSC[N:2]1[CH3:1])=[O:4]
product: C(#[C:3]CCSC[N:2]=[CH2:1])[OH:4]
bonds: broken C1–H5, N2–C3; formed O4–H5
reaction energy: 38.0 ± 0.6 kcal/mol
barrier: 68.8 ± 0.6 kcal/mol

reactant: CN1C(=C=O)C[CH2:3][S:2][CH2:1]1
product: CN(C(=C=O)C[CH3:3])[CH:1]=[S:2]
bonds: broken C1–H4, S2–C3; formed C3–H4
reaction energy: -2.5 ± 0.6 kcal/mol
barrier: 78.6 ± 2.1 kcal/mol

reactant: CC(=[CH2:1])[CH2:2][CH:3](C)[NH:4]C(=O)CCl
product: C/[CH:3]=[N:4]/C(=O)CCl.CC([CH3:1])=[CH2:2]
bonds: broken C2–C3, N4–H5; formed C1–H5
reaction energy: 31.6 ± 0.8 kcal/mol
barrier: 57.0 ± 0.8 kcal/mol

reactant: CC(C[C:2](C)=[CH2:1])[NH:3]C(CCl)=[O:4]
product: C[C@@H]1C[C@H:2](C)[CH2:1][O:4]C(CCl)=[N:3]1
bonds: broken N3–H5; formed C1–O4, C2–H5
reaction energy: 11.1 ± 0.8 kcal/mol
barrier: 72.0 ± 0.8 kcal/mol

reactant: CC(CC(=[CH2:1])[CH3:2])N[C:3](CCl)=[O:4]
product: C[C@H]1CC(=[CH2:2])[CH2:1][O:4][C@H:3](CCl)N1
bonds: broken C2–H5; formed C1–O4, C3–H5
reaction energy: 26.0 ± 0.8 kcal/mol
barrier: 72.2 ± 0.8 kcal/mol

reactant: C=C(C)CC(C)[NH:1][C:2](=O)[CH2:3]Cl
product: C=C(C)CC(C)[N:1]=[C:2]=O.Cl[CH3:3]
bonds: broken N1–H4, C2–C3; formed C3–H4
reaction energy: 19.4 ± 0.8 kcal/mol
barrier: 89.0 ± 0.8 kcal/mol